Easiest reactions found, calculated (electronic energies, gas phase; reactants and products apart)

# CC(C)NC(N)=O
1. CC(C)/N=C(\N)O; Ea = 2.02 ± 0.02 eV; reaction energy +0.67 ± 0.02 eV
2. CC(C)NC(=N)O; Ea = 2.04 ± 0.02 eV; reaction energy +0.65 ± 0.02 eV
3. CC(C)[NH2+]C(=N)[O-]; Ea = 2.12 ± 0.02 eV; reaction energy +1.28 ± 0.02 eV
4. CC(C)N=C=O.N; Ea = 2.19 ± 0.02 eV; reaction energy +0.90 ± 0.02 eV
5. C=CC.N=C(N)O; Ea = 2.72 ± 0.02 eV; reaction energy +1.56 ± 0.02 eV
6. CC(C)OC(=N)N; Ea = 3.23 ± 0.02 eV; reaction energy +0.78 ± 0.02 eV
7. C.C/C=N\C(N)=O; Ea = 4.22 ± 0.02 eV; reaction energy +0.99 ± 0.02 eV
# CCOC(=S)Br.O[C@@H]1C[C@@H]1O
1. Br.CCOC(=S)O[C@@H]1C[C@@H]1O; Ea = 1.39 ± 0.04 eV; reaction energy -0.51 ± 0.03 eV
2. CCO[C@@](S)(Br)O[C@@H]1C[C@@H]1O; Ea = 1.58 ± 0.03 eV; reaction energy -0.30 ± 0.03 eV
3. CCO[C@@H](Br)SO[C@H]1C[C@H]1O; Ea = 2.83 ± 0.03 eV; reaction energy +0.29 ± 0.03 eV
# NCNC(=O)NC1CO1
1. NCNC(=O)/N=C/CO; Ea = 1.65 ± 0.03 eV; reaction energy -0.57 ± 0.03 eV
2. C=N.N=C(O)NC1CO1; Ea = 1.80 ± 0.03 eV; reaction energy +1.56 ± 0.03 eV
3. NC/N=C(\O)NC1CO1; Ea = 1.97 ± 0.03 eV; reaction energy +0.57 ± 0.03 eV
4. NCNC(=O)NCC=O; Ea = 2.02 ± 0.03 eV; reaction energy -0.84 ± 0.03 eV
5. NC[NH2+]/C([O-])=N/C1CO1; Ea = 2.10 ± 0.03 eV; reaction energy +1.27 ± 0.03 eV
6. NC/N=C(/O)NC1CO1; Ea = 2.24 ± 0.03 eV; reaction energy +0.77 ± 0.03 eV
# O=C(O)CNC(=O)Nc1ccc(Cl)cc1
1. O=C(O)C[NH2+]/C([O-])=N/c1ccc(Cl)cc1; Ea = 1.99 ± 0.05 eV; reaction energy +1.23 ± 0.05 eV
2. O=C(O)C/N=C(\[O-])[NH2+]c1ccc(Cl)cc1; Ea = 2.30 ± 0.05 eV; reaction energy +1.53 ± 0.05 eV
3. O=C(O)CNC(=O)/N=C1\C=CC(Cl)=CC1; Ea = 3.54 ± 0.05 eV; reaction energy +1.27 ± 0.05 eV